Calculated reactions, lowest barriers found (gas phase, electronic energies; reactants and products apart; closed-shell steps only; from a machine-learned potential)

{"reactant": "BrCCCBr", "reactions_kj_mol": [{"product": "Br.C=CCBr", "barrier": 260, "reaction_energy": 93, "error": 2, "type": "loss of hydrogen bromide"}, {"product": "Br.BrC1CC1", "barrier": 334, "reaction_energy": 127, "error": 2, "type": "loss of hydrogen bromide"}, {"product": "BrCBr.C=C", "barrier": 363, "reaction_energy": 136, "error": 2, "type": "loss of ethylene"}]}


{"reactant": "C#COC(C)(C=C)NS", "reactions_kj_mol": [{"product": "C=C/C(C)=N\\S.C=C=O", "barrier": 45, "reaction_energy": -99, "error": 3, "type": "loss of ketene"}, {"product": "C/C(=C\\CC=C=O)NS", "barrier": 45, "reaction_energy": -157, "error": 3, "type": "[3,3] sigmatropic shift"}, {"product": "C=C=O.C=CC(=C)NS", "barrier": 104, "reaction_energy": -66, "error": 3, "type": "loss of ketene"}, {"product": "C=C=C(C)NS.C=C=O", "barrier": 136, "reaction_energy": -2, "error": 3, "type": "loss of ketene"}]}


{"reactant": "CC=C=C(Cl)C1=CC1C", "reactions_kj_mol": [{"product": "C=CC=C=C(Cl)/C=C/C", "barrier": 150, "reaction_energy": -138, "error": 3}, {"product": "C=C/C=C(/Cl)C1=CC1C", "barrier": 293, "reaction_energy": -69, "error": 3, "type": "[1,3] hydrogen shift"}, {"product": "C/C=C\\C(Cl)=C1C=C/1C", "barrier": 334, "reaction_energy": -47, "error": 3, "type": "[1,5] hydrogen shift"}, {"product": "C#C/C(Cl)=C1/[C@@H](C)[C@H]1C", "barrier": 343, "reaction_energy": -49, "error": 3, "type": "[1,5] shift of a group"}]}


{"reactant": "COC#N.O=C1C=NC1", "reactions_kj_mol": [{"product": "CO/C=N/C1N=CC1=O", "barrier": 169, "reaction_energy": -93, "error": 3, "type": "addition"}, {"product": "COC(=N)C1N=CC1=O", "barrier": 173, "reaction_energy": -120, "error": 3, "type": "addition"}, {"product": "COC1=NN2C=C(C2)O1", "barrier": 319, "reaction_energy": 303, "error": 3, "type": "[4+2] cycloaddition"}]}